Easiest reactions found, calculated (electronic energies, gas phase; products apart; closed-shell steps only; machine-learned potential)

**CO/C(CCF)=N\CCC#N**

| product | barrier (kcal/mol) | reaction energy (kcal/mol) |
|---|---|---|
| C=C=NC(CCF)(N=C)OC | 56.6 ± 0.8 | +38.3 ± 0.8 |
| C=CC#N.COC(=N)CCF | 57.2 ± 0.8 | +15.7 ± 0.8 |
| C=C/C(=N/CCC#N)OC.F | 64.2 ± 0.8 | +15.7 ± 0.8 |
| C.N#CC/C=N\C(=O)CCF | 68.9 ± 0.8 | +1.0 ± 0.8 |
| C.N#CC/C=N/C(=O)CCF | 69.2 ± 0.8 | +0.9 ± 0.8 |
| C=O.N#CCC/N=C/CCF | 84.9 ± 0.8 | +20.3 ± 0.8 |
| CO/C(CCF)=N\CC=C=N | 94.9 ± 0.8 | +27.8 ± 0.8 |

**BrC1=C=NCCC(Br)O1**

| product | barrier (kcal/mol) | reaction energy (kcal/mol) |
|---|---|---|
| C=C[C@H](Br)O[C@@H](Br)C#N | 33.8 ± 0.7 | -30.6 ± 0.7 |
| Br[C@H]1C#[N+][CH-]C[C@H](Br)O1 | 50.2 ± 0.7 | +11.4 ± 0.6 |
| O=C(Br)C1=NCCC1Br | 52.8 ± 2.1 | -61.0 ± 0.6 |
| BrC1=[C-][NH+]2CCC2(Br)O1 | 53.0 ± 0.7 | +25.8 ± 0.6 |